Addition, calculated reaction energy (electronic energies, gas phase; relative to separate molecules; closed-shell steps only)

reaction energy in kcal/mol
BO.Fc1ccc(C2CO2)cc1 → BO[C@@]1([C@@H]2CO2)C=CC(F)=CC1: 20.8 ± 0.8
C/C=C\c1cccs1.[CH2-][S+](C)C → CC([CH-]c1cccs1)C[S+](C)C: -4.9 ± 0.8
C=CC(S)=C=O.CNC(=O)S → C/N=C(/S)OC(C)C(S)=C=O: 4.7 ± 0.8
ClCC1CO1.O=[O+][O-] → OOOC1(CCl)CO1: -49.4 ± 0.6
C1=CCC=C1.CC(C)(C)C1CO1 → CC(C)(C[C@@H]1C=CCC1)[C@H]1CO1: -16.4 ± 0.5
FC(F)(F)C1CO1.Nc1ccccc1 → NC1=C[C@@H]([C@H]2O[C@H]2C(F)(F)F)C=CC1: 8.1 ± 1.0